Substitution at oxygen: 9 computed examples (gas phase, no zero-point energy; reactants and products apart; closed-shell steps only; machine-learned potential, ±0.7 kcal/mol)

reaction energy in kcal/mol
C=[N+](C)[O-].CS(=O)CC(N)=O>>C=NC.CS(=O)(=O)CC(N)=O  -42.5
C=[N+](C)[O-].CSNC(C)=O>>C=NC.CC(=O)NS(C)=O  -22.9
C#[N+][O-].CSCC(N)=O>>C#N.CS(=O)CC(N)=O  -38.6
C#[N+][O-].CC(=O)NCO>>C#N.CC(=O)[NH+]([O-])CO  13.6
C#[N+][O-].COc1ccc(CC(N)=O)cc1>>C#N.COc1ccc(CC(=[NH2+])O[O-])cc1  34.9
C=[N+](C)[O-].CC(=O)NCN>>C=NC.CC(=O)[NH+]([O-])CN  32.2
C=[N+](C)[O-].CC(=O)NCF>>C=NC.CC(=O)[NH+]([O-])CF  38.1
CC(=O)NS(C)(=O)=O.O=[N+]([O-])O>>CC(=O)[NH+]([O-])S(C)(=O)=O.O=NO  44.7
C=[N+](C)[O-].CC(=O)NCO>>C=NC.CC(=O)NC[OH+][O-]  67.6